[R]CN=C=S with ozone (addition): computed barriers against R (gas phase, no zero-point energy; relative to separate molecules; lowest routes found; from a machine-learned potential)

R = methoxy: COCN=C=S.O=[O+][O-] → COC(N=C=S)OOO

barrier, eV
COCN=C=S.O=[O+][O-] → COC(N=C=S)OOO: 0.82 ± 0.09
CC#CCN=C=S.O=[O+][O-] → CC#CC(N=C=S)OOO: 0.88 ± 0.09
CC(=O)CN=C=S.O=[O+][O-] → CC(=O)C(N=C=S)OOO: 0.88 ± 0.10
CC(=O)CCN=C=S.O=[O+][O-] → CC(=O)CC(N=C=S)OOO: 1.00 ± 0.09
FC(F)CN=C=S.O=[O+][O-] → OOOC(N=C=S)C(F)F: 1.11 ± 0.09